Easiest calculated reactions found for O/C=C/Oc1ccccc1, by partner (gas phase, no zero-point energy; reactants and products apart; closed-shell steps only; machine-learned potential)

| partner | products | barrier (kcal/mol) | reaction energy (kcal/mol) |
|---|---|---|---|
| ozone | O[C@H]1OOO[C@@H]1Oc1ccccc1 | -2.1 ± 0.6 | -66.7 ± 0.5 |
| trimethylamine | CN(C)C.O=CCOc1ccccc1 | 14.3 ± 1.0 | -8.9 ± 1.0 |
| isoprene | C=C(C)CCC(C=O)Oc1ccccc1 | 31.7 ± 0.6 | -31.6 ± 0.6 |
| hydrogen cyanide | C=NC(C=O)Oc1ccccc1 | 37.6 ± 0.8 | -12.6 ± 0.9 |
| methyl vinyl ether | CO[C@H]1C[C@@H]2C=C[C@@]1(O/C=C/O)C=C2 | 41.4 ± 0.6 | +6.5 ± 0.6 |
| phosphine | OCC(P)Oc1ccccc1 | 43.5 ± 0.8 | -24.3 ± 0.8 |
| methanol | COC(CO)Oc1ccccc1 | 52.1 ± 0.5 | -24.1 ± 0.5 |
| hydrazine | NNC([CH-][OH2+])Oc1ccccc1 | 56.1 ± 0.8 | +48.2 ± 0.8 |